[R]CC(=O)Cl with ammonia: calculated barriers against R (gas phase, no zero-point energy; relative to separate molecules; lowest routes found)

R = 4-pyridyl: N.O=C(Cl)Cc1ccncc1 → Cl.NC(=O)Cc1ccncc1

barrier, kcal/mol
N.O=C(Cl)CF → Cl.NC(=O)CF: 8.8 ± 0.4
N.O=C(Cl)COC(F)(F)F → Cl.NC(=O)COC(F)(F)F: 8.8 ± 0.7
N.O=C(Cl)Cc1ccncc1 → Cl.NC(=O)Cc1ccncc1: 9.7 ± 0.8
CC#CCC(=O)Cl.N → CC#CCC(N)=O.Cl: 9.8 ± 0.6
N.O=C(Cl)Cc1ccc(C(F)(F)F)cc1 → Cl.NC(=O)Cc1ccc(C(F)(F)F)cc1: 10.0 ± 1.1
N.O=C(Cl)Cc1ccco1 → Cl.NC(=O)Cc1ccco1: 10.3 ± 0.7
N.Nc1ccc(CC(=O)Cl)cc1 → Cl.NC(=O)Cc1ccc(N)cc1: 10.7 ± 0.8
CC(=O)Cl.N → CC(N)=O.Cl: 12.4 ± 0.3
N.O=C(Cl)CC1CCC1 → Cl.NC(=O)CC1CCC1: 13.8 ± 0.6
CSCC(=O)Cl.N → CSCC(N)=O.Cl: 14.2 ± 0.5
CC(=O)CCC(=O)Cl.N → CC(=O)CCC(N)=O.Cl: 15.1 ± 0.6
CP(C)CC(=O)Cl.N → CP(C)CC(N)=O.Cl: 15.2 ± 0.6
COCCC(=O)Cl.N → COCCC(N)=O.Cl: 15.2 ± 0.6